Loss of acetaldehyde: 4 computed examples (electronic energies, gas phase; products apart; closed-shell steps only; ±0.5 kcal/mol)

(reaction energy; kcal/mol)
CC1ON=CN1C | CC=O.CN=C=N | -10.2
C=C(C)[C@@](C)(OC)[C@@H](C)O | CC=O.COC(C)=C(C)C | 15.0
CC(OC=N)OCF | CC=O.N=COCF | 14.8
C[BH2-]O[P+](O)(O)OC(C)=O | CBOP(=O)(O)O.CC=O | -14.0